Calculated barriers for different R in [R]C=CC(C)=O with dimethylamine (addition) (gas phase, electronic energies; relative to separate molecules; lowest routes found; ±0.03 eV)

R = 4-chlorophenyl: CC(=O)/C=C/c1ccc(Cl)cc1.CNC → CN(C)C(C)(O)/C=C/c1ccc(Cl)cc1

| R | barrier (eV) | reaction energy (eV) |
|---|---|---|
| silyl | 1.15 | -0.39 |
| H | 1.20 | -0.35 |
| vinyl | 1.27 | -0.33 |
| 4-chlorophenyl | 1.28 | -0.30 |
| methoxymethyl | 1.28 | -0.35 |